Computed reactions and barriers (gas phase, electronic energies; relative to separate molecules; ±0.9 kcal/mol)

reactant: C=CC(F)(S)[OH:3].O=C1N=C1[C:1]#[N:2]
product: C=CC(F)(S)[O:3][C:1](C1=NC1=O)=[NH:2]
bonds: broken O3–H4; formed C1–O3, N2–H4
barrier: 53 kcal/mol
reaction energy: -11 kcal/mol